Calculated relative energies of isomers, kcal/mol (gas phase, no zero-point energy; best shapes found; from a machine-learned potential, ±0.5 kcal/mol)

C=CNPOC(C)Cl < C[C@@H](Cl)OP1N[C@@H]1C < CC(=N)POC(C)Cl < C[CH-]/[NH+]=P/OC(C)Cl
0.0, 2.0, 5.9, 17.1

CC(=O)C1(O)CCCC1 < CCCCC(=O)C(C)=O < O=CCC1(O)CCCC1 < C=CCC/C(O)=C(/C)O
0.0, 7.3, 8.9, 32.0